Computed reactions, easiest found (gas phase, no zero-point energy; products apart; machine-learned potential, ±0.3 kcal/mol)

reaction, barrier, reaction energy (kcal/mol)
CC1(C=O)CC(=O)O1>>C=C(C)C=O.O=C=O,38.5,-15.7
CC1(C=O)CC(=O)O1>>C=C=O.CC(=O)C=O,50.6,29.2
CC1(C=O)CC(=O)O1>>CC1(C=O)C=C(O)O1,90.3,29.6